Ring closure (ring of 4): 12 computed examples (gas phase, no zero-point energy; from a machine-learned potential)

reaction energy, barrier in eV
CS/C=C(\C)C(C)=C=O>>CSC1C(=O)C(C)=C1C  -0.19 ± 0.03  1.07 ± 0.03
C=C(N)/C(N)=C(\OC)SC>>COC1(SC)CC(N)=C1N  0.29 ± 0.03  1.75 ± 0.03
C=C=CC(=C=S)CC>>C=C1C=C(CC)C1=S  -0.58 ± 0.02  1.09 ± 0.02
C=C(C)C1=CCOCC1>>CC1=C2CCOCC2C1  0.49 ± 0.02  2.09 ± 0.02
CC(C)N/C=C(\Br)C=O>>CC(C)NC1OC=C1Br  1.43 ± 0.03  1.63 ± 0.03
C=C(/C=C(\C)C(=C)CC)CCl>>C=C(CCl)C1CC(CC)=C1C  0.24 ± 0.03  1.89 ± 0.03
B/C=C(/CO)NC>>C[NH+]1[BH2-]C=C1CO  0.05 ± 0.02  0.67 ± 0.02
CO/C(N)=C(/C=C(C)C)N=O>>COC1(N)C(N=O)=CC1(C)C  1.03 ± 0.09  2.30 ± 0.03
C=C(S)/C(Cl)=C/CCC>>CCCC1CC(S)=C1Cl  0.12 ± 0.03  1.62 ± 0.03
C=C/C(F)=C(/C)OC>>COC1(C)CC=C1F  0.34 ± 0.02  2.26 ± 0.02
C=CC1=C(Br)OCC1>>BrC12CC=C1CCO2  0.87 ± 0.02  2.22 ± 0.03
C=C/C(C)=C(\O)CF>>CC1=CCC1(O)CF  0.35 ± 0.02  2.29 ± 0.02